Calculated start, saddle point and product (gas phase, electronic energies; from a machine-learned potential, ±0.4 kcal/mol)

SCC1CC1 → CCC1CS1

Reactant (Å):
C -0.7 0.3 1.1
S -2.2 1.3 0.7
C 0.3 0.5 -0.0
C 1.4 -0.6 -0.1
C 0.3 -0.5 -1.2
H -0.3 0.8 2.0
H -0.9 -0.7 1.3
H -2.5 0.7 -0.4
H 0.6 1.5 -0.2
H 2.4 -0.3 -0.4
H 1.3 -1.5 0.6
H -0.5 -1.2 -1.1
H 0.5 -0.1 -2.1

Transition state (Å), 59.5 kcal/mol above it:
C -0.7 0.4 1.4
S -2.2 1.1 0.7
C 0.4 0.5 0.3
C 1.1 -0.6 -0.3
C -0.1 -0.4 -1.2
H -0.3 1.0 2.2
H -0.8 -0.6 1.7
H -1.0 0.3 -0.8
H 0.6 1.5 -0.0
H 2.0 -0.4 -0.7
H 1.1 -1.5 0.3
H -0.6 -1.4 -1.3
H 0.2 0.0 -2.2

Product (Å), at -11.0 kcal/mol:
C -0.0 0.6 1.9
S -1.6 1.0 1.1
C 0.1 0.6 0.5
C 0.3 -0.6 -0.3
C -0.2 -0.5 -1.8
H 0.4 1.3 2.6
H -0.0 -0.4 2.4
H -1.3 -0.2 -1.7
H 0.6 1.5 0.1
H 1.4 -0.9 -0.3
H -0.2 -1.4 0.2
H -0.1 -1.4 -2.3
H 0.3 0.3 -2.3

Bond lengths, start to saddle to product (Å; atoms in order): S2–H8 1.34, 2.12, 3.08; C3–C5 1.50, 1.89, 2.51; S2–C3 2.78, 2.67, 1.82; C5–H8 3.07, 1.17, 1.09